Easiest reactions found, calculated (gas phase, electronic energies; relative to separate molecules; products apart, ions in contact; ±0.6 kcal/mol)

# C=C(C#N)C(O)F

| product | barrier (kcal/mol) | reaction energy (kcal/mol) | kind |
|---|---|---|---|
| C=C(C#N)C=O.F | 44.8 | +8.7 | loss of hydrogen fluoride |
| C=C=C=N.O=CF | 56.0 | +46.0 |  |
| N#C[C@@]1(F)C[C@H]1O | 70.9 | +20.2 |  |
| C[C@@]1(C#N)O[C@H]1F | 73.1 | +14.0 |  |
| N#C/C(=C/F)CO | 76.5 | +8.6 | [1,3] shift of a group |
| C=CC#N.O=CF | 84.0 | +6.4 |  |
| CC(C#N)C(=O)F | 84.8 | -19.6 |  |

# CCC(=O)OC(C)CF

| product | barrier (kcal/mol) | reaction energy (kcal/mol) | kind |
|---|---|---|---|
| C=CCF.CCC(=O)O | 53.8 | +18.7 |  |
| C/C=C\F.CCC(=O)O | 55.8 | +15.6 |  |
| C=C(C)OC(=O)CC.F | 72.1 | +12.8 | loss of hydrogen fluoride |
| C/C=C(/O)OC(C)CF | 75.6 | +28.1 | [1,3] hydrogen shift |
| CC(O)CF.CC=C=O | 81.0 | +40.0 |  |
| CCC(C)=O.O=CCF | 94.8 | +29.4 |  |
| CC(=O)CF.CC[C]O | 106.4 | +79.9 |  |

# CC/N=C(/CSN)OC#CO

| product | barrier (kcal/mol) | reaction energy (kcal/mol) | kind |
|---|---|---|---|
| CCN=C=CSN.O=C=CO | 36.8 | +1.1 |  |
| NSCC1=NCCC(O)[C]O1 | 59.6 | -2.7 |  |
| CCN/C(=C/SN)OC#CO | 63.5 | +9.8 | [1,3] hydrogen shift |

# C[C@@]12C[C@]1(Cl)O[C@@]2(C)O

| product | barrier (kcal/mol) | reaction energy (kcal/mol) | kind |
|---|---|---|---|
| C/C(O)=C(/C)CC(=O)Cl | 28.8 | -33.5 |  |

# C=CSC(=O)N(C)OC

| product | barrier (kcal/mol) | reaction energy (kcal/mol) | kind |
|---|---|---|---|
| C=CS/C(O)=N\C.C=O | 52.6 | -6.5 | loss of formaldehyde |
| C=CSC(=O)N=C.CO | 67.1 | -9.3 | loss of methanol |
| C=C=S.CON(C)[C]O | 72.3 | +64.9 |  |
| C=CSC(=O)N(C)CO | 87.1 | -42.0 |  |

# C[Si](C)(C)CC=O.[CH2-][S+](C)C

| product | barrier (kcal/mol) | reaction energy (kcal/mol) | kind |
|---|---|---|---|
| C[S+](C)C.C[Si](C)(C)/C=C\[O-] | 17.2 | -5.2 | hydrogen transfer between molecules |

# C#CC(C)OP.N=C(C=O)CCl

| product | barrier (kcal/mol) | reaction energy (kcal/mol) | kind |
|---|---|---|---|
| CC(=C=CC(O)C(=N)CCl)OP | 31.8 | -19.2 | addition |

# O=C1NC1C#CO

| product | barrier (kcal/mol) | reaction energy (kcal/mol) | kind |
|---|---|---|---|
| N=CC#CO.[C-]#[O+] | 36.1 | -16.7 | retro-[2+1] cycloaddition |
| O=C=CC1NC1=O | 60.7 | -30.5 |  |